Computed reactant, transition state and product (gas phase, no zero-point energy; ±0.6 kcal/mol)

CCCC(=O)C(C)Br → Br.C=CC(=O)CCC (loss of hydrogen bromide)

Start (Å)
C 1.534 2.565 -0.998
C 0.960 1.171 -1.204
C 0.282 0.656 0.052
C -0.274 -0.739 -0.087
O -0.066 -1.438 -1.051
C -1.099 -1.267 1.081
C -1.262 -2.765 1.070
Br -2.849 -0.390 0.948
H 2.036 2.922 -1.896
H 2.261 2.573 -0.185
H 0.750 3.279 -0.748
H 1.747 0.475 -1.495
H 0.241 1.175 -2.022
H 0.992 0.629 0.888
H -0.524 1.320 0.372
H -0.695 -0.898 2.021
H -1.709 -3.092 0.136
H -0.280 -3.230 1.157
H -1.883 -3.086 1.904

Saddle point (Å), 57.1 kcal/mol above the start
C 1.396 2.656 -0.843
C 1.022 1.199 -1.068
C 0.438 0.574 0.187
C 0.072 -0.874 0.013
O 0.432 -1.563 -0.915
C -0.728 -1.517 1.118
C -1.215 -2.810 0.984
Br -3.061 -0.524 0.013
H 1.815 3.097 -1.746
H 2.138 2.753 -0.050
H 0.525 3.244 -0.558
H 1.894 0.626 -1.383
H 0.292 1.115 -1.872
H 1.159 0.622 1.013
H -0.450 1.112 0.522
H -0.937 -0.930 2.004
H -2.210 -2.203 0.507
H -0.833 -3.396 0.157
H -1.591 -3.322 1.858

Product (Å), +18.3 kcal/mol from the start
C 1.367 2.609 -0.804
C 1.042 1.140 -1.033
C 0.430 0.499 0.196
C 0.104 -0.962 0.026
O 0.309 -1.562 -1.009
C -0.506 -1.642 1.209
C -0.837 -2.935 1.165
Br -3.619 -0.212 -0.364
H 1.806 3.058 -1.693
H 2.076 2.731 0.015
H 0.470 3.175 -0.553
H 1.942 0.591 -1.311
H 0.352 1.031 -1.870
H 1.092 0.592 1.064
H -0.498 1.005 0.484
H -0.673 -1.050 2.100
H -2.762 -1.266 0.048
H -0.655 -3.503 0.262
H -1.280 -3.437 2.012

Changing bonds at start, saddle and product (Å; atoms numbered as listed): C6–Br8 1.96, 2.77, 3.77; C7–H17 1.09, 1.26, 2.78; Br8–H17 3.04, 1.95, 1.42